Calculated reactions (gas phase, no zero-point energy; relative to separate molecules; closed-shell steps only; from a machine-learned potential)

C[C@@:1](CN)([Cl:2])[C@H:3]1C[C@@H:4]1O → C[C@@:1]1(CN)[C@@H:3]([Cl:2])C[C@@H:4]1O (rearrangement): broken C1–Cl2, C3–C4; formed C1–C4, Cl2–C3; activation energy 51.5 ± 0.6 kcal/mol

C[C@](Cl)(CN)[C@H]1[CH2:1][C@@H:2]1[OH:3] → C[C@](Cl)(CN)[C@@H]([CH3:1])[CH:2]=[O:3] (rearrangement): broken C1–C2, O3–H4; formed C1–H4; activation energy 71.4 ± 0.6 kcal/mol

C[C@](Cl)(CN)[C@H:1]1C[C@@H:2]1[OH:3] → CC(Cl)(CN)[CH2:1]C[CH:2]=[O:3] (rearrangement): broken C1–C2, O3–H4; formed C1–H4; activation energy 72.1 ± 0.6 kcal/mol

C[C@](Cl)(CN)[C@H]1[CH2:1][C@@H:2]1[OH:3] → CC(Cl)(CN)C1[CH:1]=[CH:2]1.[OH2:3] (loss of water): broken C1–H4, C2–O3; formed O3–H4; activation energy 82.8 ± 0.6 kcal/mol

C[C@](Cl)(CN)[C@H:1]1C[C@@H:2]1[OH:3] → CC(Cl)(CN)[C:1]1=[CH:2]C1.[OH2:3] (loss of water): broken C1–H4, C2–O3; formed O3–H4; activation energy 83.0 ± 0.7 kcal/mol

S=C=C(C1=[C:2]=CN=C1)[CH3:1] → [S+]#CC(c1c[n-]c[cH:2]1)=[CH2:1] ([1,4] hydrogen shift): broken C1–H3; formed C2–H3; activation energy 24.3 ± 2.1 kcal/mol

C[C:3]1(N)C(=O)[S:4]1.ClC#C[N:1]1C=N[O:2]1 → C[C:3](=[NH2+])C(=O)[S-:4].ClC#C/[N:1]=C/N=[O:2] (exchange): broken N1–O2, C3–S4; activation energy 6.4 ± 2.2 kcal/mol

CN1C=[CH:2]C[CH:1]1C → C[N+]1=[C:1](C)C[CH2:2][CH-]1 (hydrogen shift): broken C1–H3; formed C2–H3; activation energy 60.0 ± 0.5 kcal/mol

C[CH:1]1C[CH:2]=C[N:3]1C → C[C@H:1]1C[C@@H:2]1/C=[N:3]/C ([1,3] shift of a group): broken C1–N3; formed C1–C2; activation energy 66.3 ± 2.1 kcal/mol

C[N:3]1C=CC[CH:2]1[CH3:1] → C[NH:3]/C=C\C[CH:2]=[CH2:1] (rearrangement): broken C1–H4, C2–N3; formed N3–H4; activation energy 68.8 ± 2.1 kcal/mol

C[CH:1]1[CH2:2]C=C[N:3]1C → C[CH2:1]/[CH:2]=C\C=[N:3]\C (rearrangement): broken C1–N3, C2–H4; formed C1–H4; activation energy 76.6 ± 0.5 kcal/mol

C[C@H]1OC(=O)[N:1](Cl)[C@@H:2]1[OH:3] → CC(OC(=O)[NH:1]Cl)[CH:2]=[O:3] (rearrangement): broken N1–C2, O3–H4; formed N1–H4; activation energy 53.2 ± 0.6 kcal/mol

C[C@H:1]1OC(=O)N(Cl)[C@@H:2]1[OH:3] → C[CH2:1]OC(=O)N(Cl)[CH:2]=[O:3] (rearrangement): broken C1–C2, O3–H4; formed C1–H4; activation energy 96.3 ± 0.6 kcal/mol

CCC(C)[SiH3:1].FCC(F)=[C:2]=[S:3] → CCC(C)[SiH2:1][S:3]/[CH:2]=C(/F)CF (addition): broken Si1–H4; formed Si1–S3, H4–C2; activation energy 15.1 ± 0.8 kcal/mol

CCC([SiH3])[CH3:1].FCC(F)=[C:2]=[S:3] → CCC([SiH3])[CH2:1]/[C:2](=C(\F)CF)[SH:3] (addition): broken C1–H4; formed C1–C2, H4–S3; activation energy 45.8 ± 0.8 kcal/mol

NSC(=C=O)C(N)=[C:1]=C(N)[SiH3:2] → NSC(=C=O)/C(N)=[CH:1]\C(N)=[SiH2:2] ([1,3] hydrogen shift): broken Si2–H3; formed C1–H3; activation energy 43.4 ± 0.8 kcal/mol

NSC(=C=O)C(=C=C([SiH3])[NH2:2])[NH2:1] → NSC(=C=O)C(=C=C([SiH3])[NH3+:2])[NH-:1] ([1,5] hydrogen shift): broken N1–H3; formed N2–H3; activation energy 48.1 ± 0.8 kcal/mol

NS[C:1](C(N)=[C:3]=C([SiH3])[NH2:4])=[C:2]=O → NS[C:1]1([CH:2]=O)C(N)=[C:3]1C([SiH3])=[NH:4] (rearrangement): broken N4–H5; formed C1–C3, C2–H5; activation energy 64.8 ± 0.8 kcal/mol

F[C:1]1=[C:2](Cl)CO1.N/[CH:3]=C(/CO)[PH2:4] → N[C@@H:3](C(CO)=[PH:4])[C@@:2]1(Cl)CO[C@@H:1]1F (addition): broken P4–H5; formed C1–H5, C2–C3; activation energy 28.6 ± 0.9 kcal/mol

F[C:1]1=[C:2](Cl)CO1.OC/[C:4](P)=C/[NH2:3] → OC[C@:4](P)(C=[NH:3])[C@:2]1(Cl)CO[C@H:1]1F (addition): broken N3–H5; formed C1–H5, C2–C4; activation energy 38.4 ± 0.9 kcal/mol

CC[C@@H](OC)[C@H:1](C)[CH2:2][SH:3] → CCC(OC)[CH2:1]C.[CH2:2]=[S:3] (fragmentation): broken C1–C2, S3–H4; formed C1–H4; activation energy 82.0 ± 0.6 kcal/mol

CC/[C:1](C)=C(/C=O)CC[NH2:2] → CC[C:1]1(C)/C(=C\[O-])CC[NH2+:2]1 (ring closure (ring of 5)): formed C1–N2; activation energy 32.9 ± 0.7 kcal/mol

CC/C(C)=C(\CC[NH2:3])[CH:1]=[O:2] → CC/C(C)=C1\CC[NH:3][CH:1]1[OH:2] (rearrangement): broken N3–H4; formed C1–N3, O2–H4; activation energy 37.1 ± 0.7 kcal/mol

CC/[C:1](C)=C(/C=O)[CH2:2][CH2:3][NH2:4] → CC[CH:1](C)C(C=O)=[CH2:2].[CH2:3]=[NH:4] (fragmentation): broken C2–C3, N4–H5; formed C1–H5; activation energy 56.8 ± 0.7 kcal/mol

CC/C([CH3:1])=[C:2](\CCN)[CH:3]=O → CCC(=[CH2:1])[CH:2](CCN)[CH:3]=O (rearrangement): broken C1–H4, C3–H5; formed C2–H5, C3–H4; activation energy 77.0 ± 0.8 kcal/mol

CC/C(C)=[C:1](\CC[NH2:3])[CH:2]=O → CC/C(C)=[CH:1]\CC[NH:3][CH:2]=O (rearrangement): broken C1–C2, N3–H4; formed C1–H4, C2–N3; activation energy 78.7 ± 0.7 kcal/mol

COc1ccc(CC(C)(N)[O-:1])[cH:2]c1 → COc1ccc(CC(C)(N)[OH:1])[c-:2]c1 ([1,5] hydrogen shift): broken C2–H3; formed O1–H3; activation energy 14.9 ± 0.9 kcal/mol

COc1ccc([CH2:1]C(C)(N)[O-:2])cc1 → COc1ccc([CH-:1]C(C)(N)[OH:2])cc1 ([1,3] hydrogen shift): broken C1–H3; formed O2–H3; activation energy 42.6 ± 0.9 kcal/mol

COc1ccc(CC(N)([O-:1])[CH3:2])cc1 → COc1ccc(CC(N)([OH:1])[CH2-:2])cc1 ([1,3] hydrogen shift): broken C2–H3; formed O1–H3; activation energy 44.9 ± 0.9 kcal/mol

O=P(COC(F)(F)F)([OH:1])[OH:2] → O=P(COC(F)(F)F)([OH2+:1])[O-:2] ([1,3] hydrogen shift): broken O2–H3; formed O1–H3; activation energy 47.3 ± 0.7 kcal/mol

OP(O)([CH2:1]OC(F)(F)F)=[O:2] → OP(O)(=[CH:1]OC(F)(F)F)[OH:2] ([1,3] hydrogen shift): broken C1–H3; formed O2–H3; activation energy 62.5 ± 0.7 kcal/mol

O=P(O)([CH2:1][O:3]C(F)(F)F)[OH:2] → FC(F)(F)[OH:3].O=P1(O)[CH2:1][O:2]1 (fragmentation): broken C1–O3, O2–H4; formed C1–O2, O3–H4; activation energy 64.3 ± 0.8 kcal/mol

O=[P:2](O)([CH2:1]OC(F)(F)F)[OH:3] → FC(F)(F)O[CH3:1].O=[P:2](O)=[O:3] (fragmentation): broken C1–P2, O3–H4; formed C1–H4; activation energy 69.6 ± 0.7 kcal/mol